Ring closure (ring of 4), calculated (electronic energies, gas phase; closed-shell steps only; machine-learned potential)

barrier, reaction energy in kcal/mol
C=C=C(N)C(O)=C=C | C=C1C(=C)C(O)=C1N | 21.4 ± 0.6 | -25.3 ± 0.6
C=CC(=C=S)CS | S=C1CC=C1CS | 31.5 ± 0.5 | 0.0 ± 0.5
C=C(Cl)C(=C)N(C)SC(C)C | CC(C)SN(C)C1=C(Cl)CC1 | 39.9 ± 0.8 | 3.3 ± 0.8
C=CC1COCC=C1N=C | C=C[C@@H]1COC[C@@H]2CN=C21 | 40.4 ± 0.7 | 5.0 ± 0.7
O=C=NC1=CCNSC1 | O=C1N=C2CSNCC12 | 42.0 ± 0.6 | 19.9 ± 0.6
NCN=C=CF | F/C=C1\[N-]C[NH2+]1 | 45.1 ± 0.5 | 40.6 ± 0.4
C=C(O)C(=C)NOC | CONC1=C(O)CC1 | 45.2 ± 0.6 | 8.8 ± 0.6
CC#CC1=C=COC(=O)B1 | CC1=C=C2BC(=O)OC=C12 | 49.4 ± 2.2 | 23.0 ± 2.2
NC(C=O)=C(CO)CO | NC1=COC1(CO)CO | 53.0 ± 0.7 | 25.1 ± 0.6
C=C(C=N)N1CC1 | C1=C(N2CC2)CN1 | 59.5 ± 0.5 | 23.3 ± 0.5
C=C(O)C1=C(S)CC1 | OC1=C2CCC2(S)C1 | 60.4 ± 0.6 | 33.6 ± 0.6
C=C1C=CCC(Cl)O1 | Cl[C@@H]1C[C@@H]2C=C(C2)O1 | 88.4 ± 0.6 | 70.4 ± 0.6